Isomers, calculated energies in kcal/mol (gas phase, electronic energies; best shapes found; ±0.6 kcal/mol)

isomer,energy
C/C(O)=C(\Cl)C(C)C=N,0.0
CC(=O)[C@@]1(Cl)[C@H](C)[C@H]1N,0.5
C=C(O)[C@@]1(Cl)[C@H](C)[C@H]1N,12.7

isomer,energy
N#CCC(N)B(O)O,0.0
N=C1CC(N)B(O)O1,7.0
N=C1CC(B(O)O)N1,21.6
NC1C/C1=N/B(O)O,28.4

isomer,energy
Cc1ccc(C(C)CN)s1,0.0
C/C(S)=C\C#CC(C)CN,46.6
CC(=S)CC#CC(C)CN,48.5

isomer,energy
COC(=O)[C@@H]1C[C@@H]1CCl,0.0
CO/C(O)=C/C=C\CCl,21.3
CO/C(O)=C/C/C=C\Cl,22.5

isomer,energy
C=C(CP(C)C)C(C)C,0.0
CC(C)[C@@H]1C[C@H]1P(C)C,4.8
CC(C)C(C)C#P(C)C,52.2

isomer,energy
CCP(Cl)C1=C(O)CCC1,0.0
CCP(Cl)C1(C(C)=O)CC1,14.1
C=C/C(=C(\C)O)P(Cl)CC,17.1
C=C(O)C1(P(Cl)CC)CC1,25.1

isomer,energy
CP1CC(C)(C)CC1N,0.0
C[C@@H]1CN[C@H](P(C)C)C1,6.7
C=C(C)CC(N)P(C)C,15.5

isomer,energy
CCC(O)CC(N)=O,0.0
CCC(O)C(=N)OC,25.6
CCC(O)C(=N)CO,27.9
CC/C(O)=C(/N)CO,29.3
CCC(O)/C(N)=C\O,32.5
CC[C@@H](O)[C@@]1(N)CO1,40.0

isomer,energy
N[C@@H]1C[C@@H]2O[C@@]1(F)C=CS2,0.0
C=C=C(F)OC(=S)CCN,48.3
NCCC1OC(F)=C=CS1,55.1
NCC/C=[S+]\C=C=C([O-])F,67.1
NCC/C=[S+]/C=C=C([O-])F,68.4

isomer,energy
CC1=NCCCC1=S,0.0
C=C1NCCCC1=S,6.9
C=CCC(=S)C(C)=N,16.9
C=NC(=C)C(=S)CC,24.0
C=CCNC(=C)C=S,24.8